Easiest reactions found, calculated (gas phase, no zero-point energy; products apart; closed-shell steps only)

NNC1[C@@H]2O[C@@H]12

| product | barrier (kcal/mol) | reaction energy (kcal/mol) | kind |
|---|---|---|---|
| NN/C=C\C=O | 22 ± 1 | -72 ± 1 |  |
| NNC1=CC1O | 71 ± 1 | -25 ± 1 |  |


C=CC(N)(F)CS

| product | barrier (kcal/mol) | reaction energy (kcal/mol) | kind |
|---|---|---|---|
| C=C/C(N)=C/S.F | 41 ± 1 | 13 ± 1 | loss of hydrogen fluoride |
| C=CC(=N)CS.F | 43 ± 1 | 15 ± 1 | loss of hydrogen fluoride |
| C/C=C(\N)F.C=S | 49 ± 1 | 31 ± 1 |  |
| C/C=C(/N)F.C=S | 50 ± 1 | 31 ± 1 |  |
| C[C@@H]1N[C@@]1(F)CS | 78 ± 1 | 15 ± 1 |  |
| C=CC(=N)F.CS | 98 ± 1 | 18 ± 1 | loss of methanethiol |


NNC(O)N=C(N)N

| product | barrier (kcal/mol) | reaction energy (kcal/mol) | kind |
|---|---|---|---|
| N=C(N)/N=C/NN.O | 24 ± 1 | 10 ± 1 | loss of water |
| N=C(N)NC(O)NN | 50 ± 1 | 2 ± 1 | [1,3] hydrogen shift |
| N=C(N)N.NNC=O | 56 ± 1 | 3 ± 1 |  |


C=C(C)C(C)(C)C(=O)CO

| product | barrier (kcal/mol) | reaction energy (kcal/mol) | kind |
|---|---|---|---|
| C=C1CC(O)(CO)C1(C)C | 63 ± 1 | 15 ± 1 |  |
| C[C@@H]1C[C@H](O)C(=O)C1(C)C | 63 ± 2 | -19 ± 1 |  |
| C=C=C.CC(C)=C(O)CO | 73 ± 1 | 48 ± 1 |  |
| C#CC.CC(C)=C(O)CO | 74 ± 1 | 47 ± 1 |  |
| CC1(C)CC1(C)C(=O)CO | 84 ± 2 | 3 ± 1 |  |


C[C@@H]1CCC[C@@H](Cl)O1

| product | barrier (kcal/mol) | reaction energy (kcal/mol) | kind |
|---|---|---|---|
| CC1CCC=CO1.Cl | 41 ± 1 | 19 ± 1 | loss of hydrogen chloride |
| C=CCCCC(O)Cl | 71 ± 1 | 18 ± 1 |  |
| C/C=C/CCC(O)Cl | 80 ± 1 | 15 ± 1 |  |
| CCCCCC(=O)Cl | 89 ± 1 | -2 ± 1 |  |
| CC(O)CC/C=C/Cl | 89 ± 1 | 19 ± 1 |  |


COCN(C)C1([SiH3])CC1

| product | barrier (kcal/mol) | reaction energy (kcal/mol) | kind |
|---|---|---|---|
| CCC(=[SiH2])N(C)COC | 63 ± 2 | 10 ± 1 |  |
| C.CN(C=O)C1([SiH3])CC1 | 99 ± 1 | -16 ± 1 | loss of methane |